Calculated start, saddle point and product (gas phase, no zero-point energy; ±0.5 kcal/mol)

CC(=S)OCBr → C=O.CC(=S)Br (loss of formaldehyde)

Start (Å)
C 1.49 0.53 -1.03
C 0.65 -0.11 0.03
S 1.20 -0.96 1.29
O -0.66 0.12 -0.25
C -1.63 -0.37 0.63
Br -1.92 0.86 2.11
H 2.53 0.49 -0.75
H 1.17 1.57 -1.17
H 1.33 0.01 -1.97
H -2.56 -0.42 0.08
H -1.33 -1.31 1.07

Saddle point (Å), 50 kcal/mol above the start
C 1.20 -0.82 -0.66
C -0.14 -0.21 -0.77
S -1.24 0.06 -1.85
O 0.15 1.24 0.41
C -0.94 1.31 1.01
Br -1.16 -1.24 1.33
H 1.86 -0.31 -1.37
H 1.58 -0.73 0.35
H 1.11 -1.87 -0.94
H -0.97 1.76 2.00
H -1.88 1.13 0.49

Product (Å), 19 kcal/mol from the start
C 1.06 -1.09 -0.83
C -0.42 -0.91 -0.79
S -1.36 -0.19 -1.86
O 0.41 1.57 0.98
C -0.71 1.90 1.29
Br -1.17 -1.69 0.81
H 1.45 -0.69 -1.77
H 1.49 -0.55 0.01
H 1.31 -2.14 -0.73
H -0.90 2.50 2.19
H -1.59 1.59 0.70

Changing bonds at start, saddle and product (Å; atoms numbered as listed): C2-O4 1.35, 1.90, 3.16; C5-Br6 1.94, 2.57, 3.65; C2-Br6 3.44, 2.55, 1.93